Calculated relative energies of isomers, kcal/mol (gas phase, no zero-point energy; best shapes found; ±0.6 kcal/mol)

isomer,energy
CC(CC=O)SN,0.0
C[C@H]1C[C@@H](ON)S1,36.7
C=CCC(S)ON,42.7

---

isomer,energy
C=C1COC(F)N1C,0.0
C#CN(C)C(F)OC,43.1
C=[C-][N+](=C)C(F)OC,74.9
C=[C-]/[N+](C)=C(\F)OC,79.1